Easiest reactions found, calculated (gas phase, no zero-point energy; reactants and products apart; closed-shell steps only; machine-learned potential, ±0.02 eV)

Reactions of C=CC(C)N=O.CO/C(F)=N/O
* CO[C@@](F)(CC[C@H](C)N=O)N=O, energy change -0.51 eV, barrier 1.62 eV  (addition)

* * *

Reactions of NC1=N[C@@H](S)C[C@@H](N)O1
* N=CCC(S)NC(N)=O, energy change -0.16 eV, barrier 1.21 eV
* C=CN.NC(=O)/N=C\S, energy change 0.85 eV, barrier 1.50 eV  (retro-[4+2] cycloaddition)
* N=C1N[C@@H](S)C[C@@H](N)O1, energy change 0.19 eV, barrier 2.07 eV  ([1,3] hydrogen shift)

* * *

Reactions of C#C[C@@H]1/C(=C2/CN2C)[C@H]1N
* C#C[C@@H]1/C(=C\CN=C)[C@H]1N, energy change -0.93 eV, barrier 2.86 eV

* * *

Reactions of C[C@@H](S)[C@@H](Br)CO
* Br.C[C@H]1S[C@H]1CO, energy change 0.78 eV, barrier 2.16 eV  (loss of hydrogen bromide)
* C[C@@H](S)[C@H](O)CBr, energy change -0.08 eV, barrier 2.59 eV
* Br.C/C(S)=C/CO, energy change 0.87 eV, barrier 2.62 eV  (loss of hydrogen bromide)
* C=CC(Br)CO.S, energy change 0.96 eV, barrier 2.94 eV  (loss of hydrogen sulfide)
* C/C=C(\Br)CO.S, energy change 0.93 eV, barrier 3.22 eV  (loss of hydrogen sulfide)
* C=C(Br)C(C)S.O, energy change 0.61 eV, barrier 3.23 eV  (loss of water)
* C[C@@H](S)C[C@H](O)Br, energy change -0.16 eV, barrier 4.89 eV

* * *

Reactions of CS[C@@H](S)[C@H](C)CN
* CC(C=S)CN.CS, energy change 0.92 eV, barrier 1.72 eV  (loss of methanethiol)
* C=C(C)C(S)SC.N, energy change 0.54 eV, barrier 3.08 eV  (loss of ammonia)
* CCCN.CSC=S, energy change 0.59 eV, barrier 3.51 eV
* CS[C@@H](S)C[C@H](C)N, energy change -0.13 eV, barrier 4.49 eV
* C=N.CCC(S)SC, energy change 0.94 eV, barrier 4.49 eV

* * *

Reactions of CP(S)CC=S
* C=CS.CP=S, energy change 0.93 eV, barrier 0.95 eV
* C=CSP(C)S, energy change -0.35 eV, barrier 1.43 eV  ([1,3] shift of a group)
* C=CS.C=PS, energy change 1.31 eV, barrier 1.64 eV
* CP1CC(S)S1, energy change -0.15 eV, barrier 1.77 eV
* CP1CCSS1, energy change -0.91 eV, barrier 2.14 eV
* CP(S)/C=C\S, energy change 0.04 eV, barrier 2.54 eV  ([1,3] hydrogen shift)